Calculated barriers (gas phase, no zero-point energy; relative to separate molecules; closed-shell steps only; ±0.7 kcal/mol)

From C=CN(C)C.N=COc1ccccc1

| product | barrier (kcal/mol) |
|---|---|
| CN(C)[C@@H]1C[C@H]2C=C[C@@H]1C=C2OC=N | 38.7 |

From C=C(C)C=N.C=CN(C)C

| product | barrier (kcal/mol) |
|---|---|
| C=C(C)C(=N)CCN(C)C | 57.6 |

From CC(=O)O.N=CCC(=O)O

| product | barrier (kcal/mol) |
|---|---|
| CC(=O)OC(N)CC(=O)O | 9.9 |
| CC(O)(O)/N=C/CC(=O)O | 44.2 |
| CC(=O)/N=C/CC(=O)O.O | 48.0 |
| CC(O)(O)C(=N)CC(=O)O | 81.0 |

From CC(=O)O.COC(=O)C=N

| product | barrier (kcal/mol) |
|---|---|
| COC(=O)C(N)OC(C)=O | 11.3 |
| C=C(O)OC(N)C(=O)OC | 34.4 |
| CO/C(O)=C/NOC(C)=O | 59.1 |

From CC(=O)O.N=CC(F)(F)F

| product | barrier (kcal/mol) |
|---|---|
| CC(=O)OC(N)C(F)(F)F | 13.0 |
| C=C(O)OC(N)C(F)(F)F | 37.0 |
| CC(=O)ONCC(F)(F)F | 62.4 |

From CC(=O)O.N=COc1ccccc1

| product | barrier (kcal/mol) |
|---|---|
| CC(=O)OC(N)Oc1ccccc1 | 16.5 |